Calculated reaction path (gas phase, no zero-point energy; from a machine-learned potential, ±0.5 kcal/mol)

SCC1=CCCN1 → C1CNC2(C1)CS2

Reactant (Å):
S -1.805 2.196 1.060
C -1.833 0.805 -0.120
C -0.534 0.092 -0.201
C -0.285 -1.209 0.008
C 1.167 -1.477 -0.299
C 1.752 -0.058 -0.252
N 0.609 0.796 -0.615
H -1.487 1.463 2.134
H -2.632 0.117 0.140
H -2.071 1.272 -1.075
H -1.029 -1.956 0.228
H 1.274 -1.909 -1.298
H 1.657 -2.146 0.406
H 2.584 0.089 -0.937
H 2.086 0.166 0.767
H 0.652 1.732 -0.235

Transition state (Å), 36.2 kcal/mol above it:
S -1.944 1.337 1.542
C -1.803 1.062 -0.282
C -0.578 0.241 -0.376
C -0.402 -0.895 0.435
C 1.047 -1.324 0.267
C 1.711 -0.081 -0.355
N 0.566 0.683 -0.877
H -0.864 -0.037 1.425
H -2.673 0.520 -0.650
H -1.702 2.004 -0.822
H -1.194 -1.630 0.499
H 1.123 -2.174 -0.412
H 1.530 -1.601 1.200
H 2.419 -0.309 -1.146
H 2.208 0.524 0.404
H 0.660 1.651 -1.142

Product (Å), at -0.1 kcal/mol:
S -1.211 1.630 1.210
C -1.953 1.005 -0.340
C -0.651 0.388 -0.103
C -0.437 -1.040 0.355
C 1.100 -1.202 0.315
C 1.620 0.163 -0.159
N 0.476 0.701 -0.895
H -0.865 -1.208 1.336
H -2.834 0.391 -0.206
H -2.022 1.732 -1.137
H -0.916 -1.714 -0.355
H 1.380 -1.980 -0.392
H 1.511 -1.466 1.286
H 2.492 0.088 -0.804
H 1.866 0.797 0.700
H 0.550 1.688 -1.100

Changing bonds at start, saddle and product (Å; atoms numbered as listed): S1–H8 1.34, 1.75, 2.86; S1–C3 2.76, 2.60, 1.89; C4–H8 3.62, 1.39, 1.08